Addition, calculated (electronic energies, gas phase; relative to separate molecules; machine-learned potential, ±0.4 kcal/mol)

(barrier, reaction energy; kcal/mol)
C=CO.CBC → CB(C)C(C)O: 7.1, -28.9
C=COC.O/C=C\S → CO[C@@H](C)[C@@H](O)C=S: 17.1, -20.6
CBC.O/C=C/S → CB(C)C(O)CS: 8.5, -27.6
C=CO.C=[N+]=[N-] → C=[NH+][N-]CC=O: 33.5, -1.8
C=CO.O/C=C/C1CC1 → O=CCC(O)CC1CC1: 28.3, -32.2
C=CO.CC(=O)O → C=C(O)OC(C)O: 44.8, 5.7